Computed reactions, easiest found (gas phase, electronic energies; relative to separate molecules; from a machine-learned potential, ±1.1 kJ/mol)

# O.OCC1CO1

| product | barrier (kJ/mol) | reaction energy (kJ/mol) | kind |
|---|---|---|---|
| OCC(O)CO | 204 | -107 |  |